Lowest calculated barriers found (gas phase, no zero-point energy; closed-shell steps only; from a machine-learned potential)

CC1=NOCN(C)CC1=O

| product | barrier (kcal/mol) | reaction energy (kcal/mol) | kind |
|---|---|---|---|
| CC(=N)C(=O)CN(C)C=O | 60.9 ± 2.1 | -49.5 ± 0.7 |  |
| CC1=NOCN(C)C=C1O | 64.2 ± 0.7 | 3.8 ± 0.7 | [1,3] hydrogen shift |
| C=C1NOCN(C)CC1=O | 65.3 ± 0.7 | 5.1 ± 0.7 | [1,3] hydrogen shift |
| C=NCC(=O)C(C)(C)N=O | 86.4 ± 0.7 | 15.8 ± 0.7 |  |